Lowest calculated barriers found (gas phase, electronic energies; products in contact; ±1.5 kJ/mol)

# C=CCN[O-]
- [CH-]1CNOC1: barrier 54 kJ/mol, ΔE 47 kJ/mol
- [CH-]=CCNO: barrier 58 kJ/mol, ΔE 48 kJ/mol
- C=CC=N.[OH-]: barrier 104 kJ/mol, ΔE -166 kJ/mol
- C=CC[N-]O: barrier 142 kJ/mol, ΔE 36 kJ/mol